[1,2] hydrogen shift, calculated barrier and reaction energy (gas phase, electronic energies; closed-shell steps only; ±3 kJ/mol)

(barrier, reaction energy; kJ/mol)
O=C1CC2N(C1)C2(O)O>>O=C1C[C-]2[NH+](C1)C2(O)O  248  +180
COC(C)N1C[SiH2]C(F)=C1N>>CO[C@@H](C)N1C[SiH-][C@@H](F)C1=[NH2+]  275  +96
CCN(O)C#CN>>CCN(O)[C]C=N  291  -16
CC1CC(=O)/C1=C\N>>C[C@@H]1CC(=O)[C@@H]1[C]N  292  +156
CC1(C)CC(F)(CCl)CCO1>>CC1(C)CC(F)(CCl)C[CH-][OH+]1  397  +341
CC(C)(C)COC=C1C=CC(=[NH2+])C=C1>>CC(C)(C)C[OH+][C]c1ccc(N)cc1  424  +314